Easiest calculated reactions found for NCC=O, by partner (gas phase, electronic energies; relative to separate molecules; closed-shell steps only; ±0.5 kcal/mol)

| partner | products | barrier (kcal/mol) | reaction energy (kcal/mol) |
|---|---|---|---|
| nitrone | CN1COC(CN)O1 | 6.5 | -20.7 |
| vinyl alcohol | NCC(O)CC=O | 12.2 | -24.7 |
| formonitrile oxide | NCC1OC=NO1 | 13.8 | -37.2 |
| phosphaethene | CPO/C=C\N | 23.1 | -30.0 |
| phosphine | NCC(O)P | 44.0 | -14.2 |
| trimethylamine | COC(CN)N(C)C | 58.2 | -7.9 |